NCF with 6 partners: lowest calculated barriers found (gas phase, electronic energies; relative to separate molecules; products apart, ions in contact; closed-shell steps only; machine-learned potential, ±0.018 eV)

| partner | products | barrier (eV) | reaction energy (eV) |
|---|---|---|---|
| ethanol | CCNCF.O | 3.59 | -0.26 |
| hydrogen chloride | C=[NH2+].F.[Cl-] | 0.43 | +0.05 |
| diazomethane | N#N.[CH2-][NH2+]CF | 1.21 | +0.19 |
| formaldehyde oxide | OOCNCF | -0.04 | -2.25 |
| hydrogen bromide | C=[NH2+].F.[Br-] | 0.36 | -0.06 |
| 1,3-butadiene | C=CCCNCF | 2.41 | -0.59 |